[1,2] shift of a group: 7 computed examples (electronic energies, gas phase; closed-shell steps only)

(barrier, reaction energy; kcal/mol)
CC(C)CP(C)C(N)O → CC(C)CP(C)(N)=CO: 74.8 ± 0.8, 24.7 ± 0.6
Cl[C@@H]1C[C@](Cl)(Br)S1 → Cl[C-]1CC(Cl)[S+]1Br: 42.4 ± 2.1, 24.1 ± 0.5
O=CC1(O)CSS1 → O=CC1(O)CS1=S: 31.1 ± 2.1, 11.2 ± 0.5
CC(C)(C)C(=O)C#N → [C-]#[N+]C(=O)C(C)(C)C: 43.6 ± 0.6, 14.3 ± 0.6
CN(N)C1=CCNN=C1 → [CH2-][NH+]1C=C(N(C)N)C=N1: 79.1 ± 0.7, 73.8 ± 0.7
NCC1(N=O)CCOC1 → NC/[N+]([O-])=C1\CCOC1: 44.5 ± 0.6, -6.6 ± 0.6
CC12CC=C(O1)C2=O → C[C@@]12C[C@@H]([C]O1)C2=O: 3.2 ± 0.3, -19.9 ± 0.3